Loss of acetylene: 4 computed examples (gas phase, electronic energies; closed-shell steps only; machine-learned potential, ±0.5 kcal/mol)

barrier in kcal/mol
C#CC(O)NCC → C#C.CCNC=O: 51.5
C=CC1(C)OCC=C1C → C#C.CC1=C(C)OCC1: 72.7
C#CC(O)(C#N)CSC → C#C.CSCC(=O)C#N: 85.6
C=CC(C)(O)C#N → C#C.CC(O)=C=N: 86.0